Calculated start, saddle point and product (electronic energies, gas phase; machine-learned potential, ±4 kJ/mol)

COCC(O)/C=C\OC(F)(F)F → COCC=C=COC(F)(F)F.O (loss of water)

21
reactant, positions in Å
C 1.411 0.208 1.339
C 0.226 -0.367 1.208
C -0.964 0.276 0.551
O -2.159 -0.060 1.233
O 1.615 1.484 0.817
C 2.792 2.057 1.129
F 2.821 3.252 0.574
F 3.830 1.351 0.675
F 2.959 2.191 2.444
C -1.074 -0.118 -0.910
O -1.339 -1.504 -0.944
C -1.592 -1.963 -2.253
H 2.268 -0.245 1.814
H 0.110 -1.369 1.595
H -0.867 1.359 0.606
H -2.401 -0.941 0.932
H -0.145 0.116 -1.441
H -1.899 0.432 -1.374
H -1.800 -3.026 -2.190
H -2.454 -1.447 -2.686
H -0.726 -1.802 -2.899

21
transition state, 306 kJ/mol above the reactant
C 1.567 0.113 1.314
C 0.369 -0.401 1.506
C -0.824 0.169 0.882
O -1.896 -0.798 1.546
O 1.744 1.246 0.443
C 2.913 1.880 0.540
F 2.909 2.906 -0.300
F 3.955 1.098 0.229
F 3.147 2.352 1.769
C -1.034 0.008 -0.621
O -1.471 -1.320 -0.852
C -1.715 -1.579 -2.222
H 2.497 -0.239 1.733
H -1.080 -1.232 2.035
H -1.136 1.148 1.237
H -2.114 -1.407 0.804
H -0.084 0.199 -1.122
H -1.787 0.709 -0.994
H -2.072 -2.601 -2.296
H -2.473 -0.896 -2.614
H -0.797 -1.469 -2.800

21
product, 100 kJ/mol relative to the reactant
C 2.069 0.967 0.598
C 0.814 0.634 0.483
C -0.429 0.254 0.351
O -2.943 -1.389 1.829
O 2.493 2.247 0.235
C 3.648 2.639 0.804
F 3.922 3.853 0.374
F 4.667 1.835 0.485
F 3.576 2.660 2.135
C -0.976 -0.304 -0.928
O -1.557 -1.567 -0.654
C -2.193 -2.102 -1.799
H 2.839 0.290 0.937
H -2.698 -2.076 2.450
H -1.121 0.340 1.181
H -2.485 -1.614 1.010
H -0.184 -0.405 -1.673
H -1.744 0.371 -1.326
H -2.596 -3.070 -1.523
H -3.005 -1.451 -2.132
H -1.477 -2.227 -2.615

Changing bonds at start, saddle and product (Å; atoms numbered as listed): C2-H14 1.08, 1.75, 4.85; C3-O4 1.42, 1.59, 3.35; O4-H14 2.64, 1.05, 0.96